Isomers, calculated energies in kcal/mol (gas phase, no zero-point energy; best shapes found; from a machine-learned potential, ±0.6 kcal/mol)

C/N=C1/C=CCCC1 < CNC1=C=CCCC1 < CCCC=C=C=NC < C=CCC=C=CNC
0.0, 40.5, 43.3, 43.5